Calculated reactions (electronic energies, gas phase; relative to separate molecules; closed-shell steps only)

reaction, barrier (kcal/mol)
CC1=C(O)C(Cl)=C(C)C1>>CC1=CC(C)C(Cl)=C1O  33.0 ± 0.6
CC1=C(O)C(Cl)=C(C)C1>>CC1=CC(C)C(O)=C1Cl  34.5 ± 0.6
CC1=C(O)C(Cl)=C(C)C1>>C=C1CC(C)C(O)=C1Cl  74.9 ± 0.7
CC1=C(O)C(Cl)=C(C)C1>>C=C1CC(C)C(Cl)=C1O  75.6 ± 0.7
CC1=C(O)C(Cl)=C(C)C1>>CC(=C=O)C/C(C)=C/Cl  94.5 ± 0.7
FCC1(NF)CSCCO1>>OCCSC/C(CF)=N/F  55.7 ± 0.7
FCC1(NF)CSCCO1>>F.FCC1=NCSCCO1  60.4 ± 0.7
FCC1(NF)CSCCO1>>OCCS/C=C(/CF)NF  70.9 ± 0.7
FCC1(NF)CSCCO1>>OCCSC/C(=C\F)NF  76.6 ± 0.7
FCC1(NF)CSCCO1>>C=CSCC(O)(CF)NF  79.1 ± 0.7
FCC1(NF)CSCCO1>>F/C=C1\CSCCO1.NF  79.8 ± 0.8
FCC1(NF)CSCCO1>>C=COC(CF)(CS)NF  85.5 ± 2.1
N#COC(=O)S.O=c1ccsn1O>>N#COC(=O)On1sccc1=O.S  43.8 ± 0.9
N#COC(=O)S.O=c1ccsn1O>>O=C(S)OC1=NC2C=C(O1)N(O)S2  62.9 ± 0.9
O=CC(Cl)C#CF>>FC1=C=CC(Cl)O1  41.4 ± 0.5
O=CC(Cl)C#CF>>Fc1cc(Cl)co1  44.4 ± 0.5
O=CC(Cl)C#CF>>FC1=C=C(Cl)CO1  46.7 ± 0.5
O=CC(Cl)C#CF>>O=CC(F)=C=CCl  51.9 ± 0.5
O=CC(Cl)C#CF>>O=CC=C=C(F)Cl  52.5 ± 0.6
O=CC(Cl)C#CF>>O/C=C(/Cl)C#CF  67.8 ± 0.5
C=CC/C=N/C.O=Nc1cnsc1>>C/N=C/C=C/CONc1cnsc1  20.6 ± 0.9
C=CC/C=N/C.O=Nc1cnsc1>>C=CC[C@@H](N=C)[C@H]1NSC=C1N=O  47.8 ± 0.9
CNOC(C)(C)C(=O)Cl>>C=C(C)ONC.Cl.[C-]#[O+]  49.3 ± 0.6
CNOC(C)(C)C(=O)Cl>>CC(C)=C(O)Cl.CN=O  50.0 ± 0.7
CNOC(C)(C)C(=O)Cl>>C=N.CC(C)(O)C(=O)Cl  58.4 ± 0.6
CNOC(C)(C)C(=O)Cl>>CNOC(=O)C(C)(C)Cl  67.7 ± 2.1
C[C@@](Cl)(C#CN)[C@]1(C)CO1>>C=C(C#CN)C1(C)CO1.Cl  37.6 ± 0.7
C[C@@](Cl)(C#CN)[C@]1(C)CO1>>C[C@@H](C=O)[C@](C)(Cl)C#CN  61.0 ± 2.1
C[C@@](Cl)(C#CN)[C@]1(C)CO1>>C=C(CO)C(C)(Cl)C#CN  63.6 ± 0.7
C[C@@](Cl)(C#CN)[C@]1(C)CO1>>C[C@@](Cl)(C=C=N)[C@]1(C)CO1  74.5 ± 0.7
C=C[C@@]1(C#CC)CC[C@H]1O>>CC#C/C(=C/C)CCC=O  26.9 ± 0.4
C=C[C@@]1(C#CC)CC[C@H]1O>>C=CC(=C=CC)CCC=O  47.9 ± 0.4
C=N/N=C/O.C[C@@H](Cl)[C@H](S)Br>>C=NN[C@@H](O)S[C@H](Br)[C@@H](C)Cl  23.4 ± 0.8
B1C[C@@H]2NC[C@H]12>>BCC1C=CN1  25.6 ± 0.4
B1C[C@@H]2NC[C@H]12>>B1CN[C@H]2C[C@@H]12  36.0 ± 0.4
NC1C=C(Cl)C(=S)C1>>[NH2+]=C1CC([S-])=C(Cl)C1  52.0 ± 0.6
NC1C=C(Cl)C(=S)C1>>NC1=CC(Cl)=C(S)C1  61.3 ± 0.6
NC1C=C(Cl)C(=S)C1>>NC1C=C(S)C(Cl)=C1  65.5 ± 0.6
NC1C=C(Cl)C(=S)C1>>S=C1C[C@@H]2N[C@@H]2[C@H]1Cl  68.4 ± 0.6
NC1C=C(Cl)C(=S)C1>>SC1=C(Cl)[C@@H]2N[C@@H]2C1  68.6 ± 0.6
NC1C=C(Cl)C(=S)C1>>NSC1=C(Cl)C=CC1  71.0 ± 0.6
NC1C=C(Cl)C(=S)C1>>S[C@@]12C[C@@H](C=C1Cl)N2  76.2 ± 0.6
NC1C=C(Cl)C(=S)C1>>CC(=S)/C(Cl)=C\C=N  100.9 ± 0.7
C[C@@H](C=O)P1S[C@@H]1N>>CC(C=O)P(=S)=CN  16.9 ± 0.6